Addition, calculated (gas phase, no zero-point energy; relative to separate molecules; closed-shell steps only; from a machine-learned potential, ±4 kJ/mol)

(barrier, reaction energy; kJ/mol)
C=COCCF.FC1=CC=[PH]=N1>>C[C@H](OCCF)[C@@H]1C=PN=C1F  67  -90
CC/C(S)=C/N.CC1=C(O)NN1>>CCC(=S)[C@H](N)[C@@]1(O)NN[C@@H]1C  76  -122
CC/C(S)=C/S.F/C=C1\OC1F>>CCC(=S)[C@H](S)[C@]1(CF)O[C@H]1F  104  -173
C=C(F)CC=O.CSC(=S)CO>>C=C(F)CC(O)S/C(=C\O)SC  115  -36
CC(C)(O)CBr.OC1=CCNO1>>CC(C)(CBr)OC1(O)CCNO1  120  -93
C=NC(C)CN.S=C1C/C1=C/Br>>CC(CN)/N=C/SC1=C(CBr)C1  175  -95
CN=C(O)O.N#CC(O)CCl>>C=NC(O)(O)C(=N)C(O)CCl  195  -3
Cc1n[nH][nH]n(N=S)o1.FC1=NCC1>>Cc1n[nH][nH]n(N(S)N2CC=C2F)o1  211  89
O=C(O)C#CO.O=C1CCNC1>>O=C1CNCC1C(O)=C=C(O)O  239  -64
C=CC(N)SC.CCN1NS1>>CCN1SN1CCC(N)SC  281  -92
C=C(C=O)CCl.C=CC(C)SN>>C=C(C=O)[C@H](Cl)CC[C@H](C)SN  359  -105